Calculated reaction path (gas phase, electronic energies; ±0.02 eV)

CB1CCSCC1 → C=CSCCBC

Start (Å)
C 0.42 1.50 -1.70
B 0.13 0.55 -0.50
C 1.29 -0.03 0.39
C 0.81 -0.59 1.72
S -0.36 -1.96 1.53
C -1.49 -1.32 0.24
C -1.34 0.17 -0.07
H 1.45 1.48 -2.05
H 0.22 2.52 -1.35
H -0.25 1.34 -2.55
H 2.06 0.73 0.55
H 1.78 -0.82 -0.20
H 0.37 0.19 2.33
H 1.63 -1.03 2.30
H -2.50 -1.54 0.59
H -1.32 -1.91 -0.67
H -2.09 0.46 -0.80
H -1.56 0.73 0.85

Saddle point (Å), 1.44 eV above the start
C 0.05 0.92 -1.92
B 0.03 0.06 -0.57
C 1.24 0.02 0.50
C 0.79 -0.56 1.84
S -0.52 -1.81 1.58
C -1.35 -0.91 0.32
C -1.41 0.49 0.32
H 0.91 0.64 -2.54
H 0.12 1.99 -1.71
H -0.84 0.76 -2.53
H 1.63 1.02 0.68
H 2.07 -0.58 0.10
H 0.40 0.21 2.50
H 1.57 -1.09 2.38
H -2.01 -1.51 -0.29
H -0.15 -1.12 -0.93
H -2.14 0.96 -0.32
H -1.14 1.03 1.21

Product (Å), 1.19 eV from the start
C 0.30 1.13 -1.82
B 0.38 -0.12 -0.88
C 1.29 -0.11 0.42
C 0.68 -0.57 1.76
S -0.57 -1.85 1.58
C -1.71 -0.98 0.61
C -1.73 0.34 0.35
H 1.22 1.11 -2.43
H 0.30 2.09 -1.29
H -0.53 1.11 -2.52
H 1.73 0.88 0.59
H 2.13 -0.78 0.19
H 0.23 0.27 2.29
H 1.43 -1.00 2.42
H -2.44 -1.63 0.15
H 0.07 -1.19 -1.32
H -2.48 0.74 -0.32
H -1.06 1.04 0.82

Bond lengths, start to saddle to product (Å; atoms in order): B2–C7 1.57, 1.75, 2.48; C6–H16 1.09, 1.75, 2.63; B2–H16 2.86, 1.25, 1.19